Calculated reactions (gas phase, no zero-point energy; reactants and products apart; closed-shell steps only; from a machine-learned potential)

reactant: CCN=[NH:3].N[C@H]1[C@H]2C[CH2:1][N:2]21
product: CC/N=[N:3]/[CH2:1]C[C@@H]1[C@H](N)[NH:2]1
bonds: broken C1-N2, N3-H4; formed C1-N3, N2-H4
barrier: 258 ± 9 kJ/mol
reaction energy: -143 ± 3 kJ/mol

reactant: C[C@@:1]([C@]1(N)CN1)([NH2:2])[OH:3]
product: C[C:1](C1(N)CN1)=[NH:2].[OH2:3]
bonds: broken C1-O3, N2-H4; formed O3-H4
barrier: 213 ± 2 kJ/mol
reaction energy: 58 ± 2 kJ/mol

reactant: C[C@@](N)(O)[C@:1]1([NH2:2])C[NH:3]1
product: CC(N)(O)[C:1](C[NH2:3])=[NH:2]
bonds: broken C1-N3, N2-H4; formed N3-H4
barrier: 219 ± 2 kJ/mol
reaction energy: -50 ± 2 kJ/mol

reactant: C[C@@](N)(O)[C@:1]1(N)[CH2:2][NH:3]1
product: CC(N)(O)/[C:1](N)=[N:3]\[CH3:2]
bonds: broken C1-C2, N3-H4; formed C2-H4
barrier: 284 ± 2 kJ/mol
reaction energy: -49 ± 2 kJ/mol

reactant: C[C@@](N)(O)[C@:1]1(N)[CH2:2][NH:3]1
product: CC(N)(O)/[C:1](N)=[CH:2]\[NH2:3]
bonds: broken C1-N3, C2-H4; formed N3-H4
barrier: 289 ± 2 kJ/mol
reaction energy: -38 ± 2 kJ/mol

reactant: N[C@@]1([C@:2](O)([CH3:1])[NH2:3])CN1
product: NC1([C:2](O)=[CH2:1])CN1.[NH3:3]
bonds: broken C1-H4, C2-N3; formed N3-H4
barrier: 326 ± 2 kJ/mol
reaction energy: 77 ± 2 kJ/mol

reactant: C[C@@](N)(O)[C@@:1]1([NH2:2])N[CH2:3]1
product: CC(N)(O)[C:1](N[CH3:3])=[NH:2]
bonds: broken C1-C3, N2-H4; formed C3-H4
barrier: 372 ± 2 kJ/mol
reaction energy: -74 ± 2 kJ/mol

reactant: C=NSC[CH:3]=[S:4].C=[C:1]=C=[CH:2]CO
product: C=NSC[CH2:3][S:4][C:1](=C)C#[C:2]CO
bonds: broken C2-H5; formed C1-S4, H5-C3
barrier: 74 ± 4 kJ/mol
reaction energy: -136 ± 4 kJ/mol

reactant: B/C(=C/[OH:1])[CH:2](C)C
product: BC(C=[O:1])=[C:2](C)C.[H:3][H:4]
bonds: broken O1-H3, C2-H4; formed H3-H4
barrier: 238 ± 2 kJ/mol
reaction energy: 135 ± 2 kJ/mol

reactant: B/C(=C/[OH:1])[CH:2](C)[CH3:3]
product: B/C(C=[O:1])=[CH:2]\C.[CH4:3]
bonds: broken O1-H4, C2-C3; formed C3-H4
barrier: 252 ± 2 kJ/mol
reaction energy: 70 ± 2 kJ/mol

reactant: B/[C:1](=C/[OH:2])C(C)C
product: B[CH:1](C=[O:2])C(C)C
bonds: broken O2-H3; formed C1-H3
barrier: 294 ± 2 kJ/mol
reaction energy: 11 ± 2 kJ/mol

reactant: CC(C)/[C:2]([BH2:1])=[CH:3]\[OH:4]
product: CC(C)[C:2]#[CH:3].[BH2:1][OH:4]
bonds: broken B1-C2, C3-O4; formed B1-O4
barrier: 303 ± 2 kJ/mol
reaction energy: 20 ± 2 kJ/mol

reactant: CC(/[C:2](=C\O)[BH2:1])[CH3:3]
product: CC(/[CH:2]=C\O)[CH2:3][BH2:1]
bonds: broken B1-C2, C3-H4; formed B1-C3, C2-H4
barrier: 324 ± 2 kJ/mol
reaction energy: 51 ± 2 kJ/mol